Calculated reaction path (gas phase, electronic energies; from a machine-learned potential, ±0.4 kcal/mol)

O=NC1=CC1 → C=CC#[N+][O-] (ring opening)

Reactant (Å):
O -2.41 -1.15 0.34
N -1.23 -1.32 0.57
C -0.40 -0.29 0.08
C -0.15 0.99 0.04
C 1.01 0.06 -0.25
H -0.44 2.00 0.28
H 1.80 -0.03 0.49
H 1.33 -0.07 -1.28

Transition state (Å), 14.9 kcal/mol above it:
O -2.37 -1.58 -0.31
N -1.26 -1.12 -0.06
C -0.67 -0.01 -0.28
C 0.01 1.03 0.27
C 1.12 0.30 -0.21
H -0.13 1.54 1.21
H 1.31 0.20 -1.27
H 1.87 -0.09 0.47

Product (Å), at -48.2 kcal/mol:
O -2.92 -1.31 -0.70
N -1.90 -0.76 -0.35
C -0.91 -0.24 -0.05
C 0.23 0.47 0.43
C 1.44 0.36 -0.11
H 0.05 1.12 1.28
H 1.62 -0.28 -0.96
H 2.27 0.92 0.29

Changing bonds at start, saddle and product (Å; atoms numbered as listed): C3–C5 1.49, 1.82, 2.43